Lowest calculated barriers found (gas phase, no zero-point energy; reactants and products apart; closed-shell steps only)

# C=C=CC(OC)[SiH2]CS

| product | barrier (eV) | reaction energy (eV) | kind |
|---|---|---|---|
| C=C/C=C/[SiH2]CS.C=O | 1.89 ± 0.03 | -0.39 ± 0.03 | loss of formaldehyde |
| C=C[C@@H]1[C@H](OC)[Si@@H]1CS | 2.05 ± 0.03 | -0.07 ± 0.03 |  |
| C#C/C=C\[SiH2]CS.CO | 2.91 ± 0.03 | 0.53 ± 0.03 | loss of methanol |
| C=C=C=C[SiH2]CS.CO | 2.95 ± 0.03 | 0.78 ± 0.03 | loss of methanol |
| C#CC.CO/C=[SiH]/CS | 3.06 ± 0.03 | 1.90 ± 0.03 |  |

# CBC.CC(Cl)[N+](=O)[O-]

| product | barrier (eV) | reaction energy (eV) | kind |
|---|---|---|---|
| CB(C)ON(O)C(C)Cl | 0.82 ± 0.03 | -2.16 ± 0.03 | addition |
| CBCON(O)C(C)Cl | 2.08 ± 0.09 | 0.03 ± 0.03 | addition |

# C1=CPCCC1.CC1=CC(=S)N1

| product | barrier (eV) | reaction energy (eV) | kind |
|---|---|---|---|
| CC1=C[C@@H](S[C@H]2C=PCCC2)N1 | 0.82 ± 0.04 | -0.62 ± 0.04 | addition |
| C[C@@]12C=C(N1)S[C@@H]1CCCP[C@@H]12 | 1.35 ± 0.04 | 0.43 ± 0.04 | [4+2] cycloaddition |
| CC1=NC(=S)[C@@H]1[C@H]1CCCCP1 | 1.40 ± 0.04 | -1.37 ± 0.04 | addition |
| CC1=CC(SC2CCCPC2)=N1 | 1.71 ± 0.04 | 0.02 ± 0.04 | addition |

# C=CC(=C)OC.CC(=O)CCCl

| product | barrier (eV) | reaction energy (eV) | kind |
|---|---|---|---|
| COC1=CCC(C)(CCCl)OC1 | 1.56 ± 0.04 | -0.82 ± 0.04 | [4+2] cycloaddition |
| C=C(CCCl)OC(C)C(=C)OC | 1.77 ± 0.04 | -0.07 ± 0.04 | addition |
| C=CC(C)(OC)OC(=C)CCCl | 1.78 ± 0.04 | -0.06 ± 0.04 | addition |
| CO/C(C)=C/CC(Cl)CC(C)=O | 2.35 ± 0.09 | -0.99 ± 0.04 | addition |

# C=C(C)CC(Cl)N(C)C

| product | barrier (eV) | reaction energy (eV) | kind |
|---|---|---|---|
| C=C(C)C(CCl)N(C)C | 2.63 ± 0.03 | 0.42 ± 0.03 |  |

# CC(C)C(Cl)CC#N

| product | barrier (eV) | reaction energy (eV) | kind |
|---|---|---|---|
| CC(C)/C=C/C#N.Cl | 2.50 ± 0.02 | 0.76 ± 0.02 | loss of hydrogen chloride |
| CC(C)=CCC#N.Cl | 2.62 ± 0.02 | 0.78 ± 0.02 | loss of hydrogen chloride |
| C=C=N.CC(C)=CCl | 3.24 ± 0.03 | 2.11 ± 0.02 |  |
| CC(C)[C@@H](Cl)[C@H]1C=N1 | 3.88 ± 0.09 | 1.91 ± 0.02 |  |
| CC1(C)N[C]CC1Cl | 3.96 ± 0.03 | 1.60 ± 0.02 |  |
| CC(C)C1(Cl)CC1=N | 4.90 ± 0.02 | 1.73 ± 0.02 |  |